Calculated reactions, lowest barriers found (electronic energies, gas phase; reactants and products apart; from a machine-learned potential)

**CBC.O=C(Cl)CF**
* CB(C)OC(Cl)CF, ΔE -50.5 ± 0.6 kcal/mol   Ea = 10.4 ± 0.6 kcal/mol  (addition)
* CB(C)Cl.O=CCF, ΔE -29.0 ± 0.6 kcal/mol   Ea = 12.6 ± 0.6 kcal/mol
* CBOC(C)(Cl)CF, ΔE -42.4 ± 0.6 kcal/mol   Ea = 24.4 ± 0.6 kcal/mol
* CB(C)C(F)C(=O)Cl.[H][H], ΔE 1.1 ± 0.6 kcal/mol   Ea = 32.2 ± 0.6 kcal/mol
* CBCl.CC(=O)CF, ΔE -24.9 ± 0.6 kcal/mol   Ea = 33.9 ± 0.6 kcal/mol
* CB(C)C(=O)CF.Cl, ΔE -6.6 ± 0.6 kcal/mol   Ea = 41.4 ± 0.6 kcal/mol

* * *

**CBC.CC(=O)Cl**
* CB(C)OC(C)Cl, ΔE -47.0 ± 0.5 kcal/mol   Ea = 8.4 ± 0.5 kcal/mol  (addition)
* CBCl.CC(C)=O, ΔE -22.0 ± 0.5 kcal/mol   Ea = 30.3 ± 0.5 kcal/mol
* CB(C)CC(=O)Cl.[H][H], ΔE 0.1 ± 0.5 kcal/mol   Ea = 30.9 ± 0.5 kcal/mol
* C.CBCC(=O)Cl, ΔE -3.3 ± 0.5 kcal/mol   Ea = 36.5 ± 0.5 kcal/mol
* CBCC(C)=O.Cl, ΔE 0.1 ± 0.5 kcal/mol   Ea = 54.1 ± 0.5 kcal/mol

* * *

**CC(C)CC(=O)Cl.CCO**
* CCOC(O)(Cl)CC(C)C, ΔE -5.2 ± 0.7 kcal/mol   Ea = 41.3 ± 0.7 kcal/mol  (addition)
* CC(C)CC(=O)C(C)O.Cl, ΔE -3.8 ± 0.7 kcal/mol   Ea = 46.3 ± 0.7 kcal/mol
* CC(C)C.O=C(Cl)CCO, ΔE -0.7 ± 0.7 kcal/mol   Ea = 96.5 ± 0.8 kcal/mol
* CCCC(C)CC(=O)Cl.O, ΔE -11.0 ± 0.7 kcal/mol   Ea = 100.9 ± 2.1 kcal/mol
* C.CCOC(C)CC(=O)Cl, ΔE 3.3 ± 0.7 kcal/mol   Ea = 107.8 ± 2.1 kcal/mol

* * *

**C#CCC(=O)Cl.CCO**
* C#CCC(=O)OCC.Cl, ΔE -13.5 ± 0.6 kcal/mol   Ea = 14.7 ± 0.6 kcal/mol
* C#CCC(O)(Cl)OCC, ΔE -10.9 ± 0.6 kcal/mol   Ea = 34.7 ± 0.6 kcal/mol  (addition)
* CCOC1(Cl)CC=CO1, ΔE -32.3 ± 0.6 kcal/mol   Ea = 69.1 ± 0.6 kcal/mol
* C=C(CCO)CC(=O)Cl, ΔE -39.2 ± 0.6 kcal/mol   Ea = 76.6 ± 0.6 kcal/mol  (addition)

* * *

**CCO.N#Cc1ccc(CC(=O)Cl)cc1**
* CCOC(=N)c1ccc(CC(=O)Cl)cc1, ΔE -13.3 ± 1.1 kcal/mol   Ea = 51.2 ± 1.1 kcal/mol  (addition)

* * *

**CCO.N#CCCC(=O)Cl**
* CCOC(=O)CCC#N.Cl, ΔE -14.5 ± 0.7 kcal/mol   Ea = 15.0 ± 0.7 kcal/mol
* CCOC(O)(Cl)CCC#N, ΔE -8.2 ± 0.7 kcal/mol   Ea = 36.3 ± 0.7 kcal/mol  (addition)
* CC(O)C(=O)CCC#N.Cl, ΔE -5.1 ± 0.7 kcal/mol   Ea = 55.0 ± 0.7 kcal/mol
* CC(O)C(=O)Cl.CCC#N, ΔE -4.0 ± 0.7 kcal/mol   Ea = 87.6 ± 0.7 kcal/mol